Lowest calculated barriers found (gas phase, electronic energies; reactants and products apart; ±3 kJ/mol)

{
  "reactant": "OC#CC1CC1.OC1=CCSC1",
  "reactions_kj_mol": [
    {
      "product": "O=C=C(C1CC1)C1(O)CCSC1",
      "reaction_energy": -222,
      "barrier": 60,
      "type": "addition"
    },
    {
      "product": "O=C1CSCC1/C(O)=C/C1CC1",
      "reaction_energy": -248,
      "barrier": 83,
      "type": "addition"
    },
    {
      "product": "O=C=C(C1CC1)[C@@H]1CSC[C@H]1O",
      "reaction_energy": -215,
      "barrier": 95,
      "type": "addition"
    }
  ]
}
{
  "reactant": "CBC.O=C1C=C(C(=O)O)C(=O)N1",
  "reactions_kj_mol": [
    {
      "product": "CB(C)OC(O)C1=CC(=O)NC1=O",
      "reaction_energy": -158,
      "barrier": 33,
      "type": "addition"
    }
  ]
}
{
  "reactant": "CN(C)SC#N.O=C(Cl)C1CN1",
  "reactions_kj_mol": [
    {
      "product": "CN(C)SC(=N)O/C(Cl)=C1/CN1",
      "reaction_energy": 94,
      "barrier": 215,
      "type": "addition"
    },
    {
      "product": "CN(C)SC(=N)N1CC1C(=O)Cl",
      "reaction_energy": -46,
      "barrier": 356,
      "type": "addition"
    }
  ]
}
{
  "reactant": "CO.COC1=CC(=O)NC1=O",
  "reactions_kj_mol": [
    {
      "product": "CO.COC1=CC(=O)N=C1O",
      "reaction_energy": 83,
      "barrier": 159,
      "type": "hydrogen shift, carried by another molecule"
    },
    {
      "product": "COC1(OC)CC(=O)NC1=O",
      "reaction_energy": -71,
      "barrier": 185,
      "type": "addition"
    }
  ]
}
{
  "reactant": "N=C=NCC1CO1.NN",
  "reactions_kj_mol": [
    {
      "product": "NN/C(N)=N\\CC1CO1",
      "reaction_energy": -105,
      "barrier": 146,
      "type": "addition"
    }
  ]
}
{
  "reactant": "C#CO[C@@H](C=C)[Si@@H](O)Br",
  "reactions_kj_mol": [
    {
      "product": "O=C=CC/C=C/[SiH](O)Br",
      "reaction_energy": -191,
      "barrier": 61,
      "type": "[3,3] sigmatropic shift"
    },
    {
      "product": "C=C=C[SiH](O)Br.C=C=O",
      "reaction_energy": -62,
      "barrier": 148,
      "type": "loss of ketene"
    },
    {
      "product": "C=C[C@@H]1OC(=C)O[Si@H]1Br",
      "reaction_energy": -141,
      "barrier": 157
    },
    {
      "product": "O=C=C[C@@H]1C[C@H]1[Si@@H](O)Br",
      "reaction_energy": -171,
      "barrier": 172
    }
  ]
}
{
  "reactant": "N=C=NCC(=O)O.NO",
  "reactions_kj_mol": [
    {
      "product": "NO/C(N)=N\\CC(=O)O",
      "reaction_energy": -90,
      "barrier": 158,
      "type": "addition"
    },
    {
      "product": "N=C=NCC(=O)ON.O",
      "reaction_energy": -6,
      "barrier": 176
    }
  ]
}
{
  "reactant": "N=C=NCBr.O=CO",
  "reactions_kj_mol": [
    {
      "product": "N=C(NCBr)OC=O",
      "reaction_energy": -76,
      "barrier": 53,
      "type": "addition"
    },
    {
      "product": "C=NC(=N)OC(O)Br",
      "reaction_energy": 14,
      "barrier": 133
    },
    {
      "product": "O=CN/C(O)=N/CBr",
      "reaction_energy": -101,
      "barrier": 178
    }
  ]
}